Lowest calculated barriers found (gas phase, no zero-point energy; reactants and products apart; closed-shell steps only; machine-learned potential)

CCC/C(Br)=C(\F)C(C)C

| product | barrier (kJ/mol) | reaction energy (kJ/mol) | kind |
|---|---|---|---|
| C=C.C=C(Br)C(F)C(C)C | 254 ± 3 | 118 ± 3 | loss of ethylene |
| CCCC(Br)=C=C(C)C.F | 305 ± 3 | 95 ± 3 | loss of hydrogen fluoride |
| Br.CCC=C=C(F)C(C)C | 313 ± 3 | 141 ± 3 | loss of hydrogen bromide |

* * *

C=C(C)/C(C)=C(/C)S

| product | barrier (kJ/mol) | reaction energy (kJ/mol) | kind |
|---|---|---|---|
| CC(=S)C(C)=C(C)C | 94 ± 2 | -12 ± 2 | [1,5] hydrogen shift |
| CC1=C(C)C(C)(S)C1 | 193 ± 2 | 8 ± 2 | ring closure (ring of 4) |
| C=C(C)C(C)C(C)=S | 219 ± 2 | -4 ± 2 |  |
| C.C=C=C(C)C(C)=S | 304 ± 2 | 104 ± 2 | loss of methane |

* * *

CC(O)(Cl)N(N)S

| product | barrier (kJ/mol) | reaction energy (kJ/mol) | kind |
|---|---|---|---|
| CC(O)(Cl)N([NH3+])[S-] | 157 ± 2 | 94 ± 2 | [1,3] hydrogen shift |
| NN(S)C(O)CCl | 277 ± 2 | 37 ± 2 |  |

* * *

C/N=C/CC(=O)O.c1cc[nH]c1

| product | barrier (kJ/mol) | reaction energy (kJ/mol) | kind |
|---|---|---|---|
| C/N=C/C[C@@]1(O)O[C@H]2C=C[C@@H]1N2 | 179 ± 4 | 107 ± 4 | [4+2] cycloaddition |
| C/N=C(/CC(=O)O)C1C=CCN1 | 252 ± 4 | 25 ± 4 | addition |

* * *

S/C=C1/OCC=N[SiH2]1

| product | barrier (kJ/mol) | reaction energy (kJ/mol) | kind |
|---|---|---|---|
| S=CC1OCC=N[SiH2]1 | 215 ± 2 | 6 ± 2 | [1,3] hydrogen shift |
| SCC12OC=CN1[SiH2]2 | 287 ± 2 | 93 ± 3 |  |
| S/C=C1\CC=N[SiH2]O1 | 301 ± 2 | -165 ± 2 |  |
| S=CC12OCCN1[SiH2]2 | 309 ± 9 | 103 ± 2 |  |

* * *

C[C+]1CCC(Br)C1

| product | barrier (kJ/mol) | reaction energy (kJ/mol) | kind |
|---|---|---|---|
| C[C@@H]1CC[C@@H]2[Br+][C@H]12 | 42 ± 2 | -2 ± 2 |  |
| C[C@@H]1CC[C@H]2[Br+][C@@H]12 | 74 ± 2 | 2 ± 2 |  |
| C1C[C@@H]2C[C@H]1C[Br+]2 | 96 ± 2 | -20 ± 2 |  |
| BrC1CC[CH+]CC1 | 147 ± 2 | 36 ± 2 |  |

* * *

CC(=O)CF.Cc1[pH]ncc1Cl

| product | barrier (kJ/mol) | reaction energy (kJ/mol) | kind |
|---|---|---|---|
| CC1=C(Cl)[C@@H]([C@@](C)(O)CF)N=P1 | 82 ± 4 | -48 ± 4 | addition |
| CC1=C(Cl)C(O/C(C)=C/F)NP1 | 141 ± 4 | 21 ± 4 | addition |
| C=C1PN=C[C@@]1(Cl)[C@](C)(O)CF | 167 ± 4 | -3 ± 4 | addition |
| C=C(CF)O[C@@]1(C)PN=C[C@@H]1Cl | 197 ± 4 | 42 ± 4 | addition |
| C/C(=C\F)O[C@@]1(C)PN=C[C@@H]1Cl | 205 ± 4 | 55 ± 4 | addition |

* * *

C=C/C=N\C.NN

| product | barrier (kJ/mol) | reaction energy (kJ/mol) | kind |
|---|---|---|---|
| C/N=C\C(C)NN | 218 ± 2 | -73 ± 2 | addition |

* * *

S=C1CCOC2=CC12

| product | barrier (kJ/mol) | reaction energy (kJ/mol) | kind |
|---|---|---|---|
| O=C1C=CC2(CC2)S1 | 173 ± 9 | -271 ± 2 |  |
| C=CC(=S)C1CC1=O | 190 ± 2 | -103 ± 2 |  |
| O=C1C=CC(=S)CC1 | 222 ± 2 | -296 ± 2 |  |
| SC1=C2C=C2OCC1 | 281 ± 2 | 49 ± 2 | [1,3] hydrogen shift |

* * *

C/C(Cl)=C(/Br)N1OS1.C=C(CN)N=N

| product | barrier (kJ/mol) | reaction energy (kJ/mol) | kind |
|---|---|---|---|
| CC1(Cl)N/N=C(\CN)CSO/N=C\1Br | 90 ± 9 | -220 ± 4 |  |
| C=C(CN)N(N)C(Br)(C(=C)Cl)N1OS1 | 170 ± 10 | -25 ± 4 | addition |

* * *

O[C@@H]1O[C@H]2OC=C1O2

| product | barrier (kJ/mol) | reaction energy (kJ/mol) | kind |
|---|---|---|---|
| O=CO/C(C=O)=C\O | 3 ± 1 | -262 ± 2 |  |
| O[C@@H]1O[C@@H]2O[C][C@H]1O2 | 78 ± 1 | -30 ± 1 | [1,2] shift of a group |

* * *

C#CC/C=N/C.C=P

| product | barrier (kJ/mol) | reaction energy (kJ/mol) | kind |
|---|---|---|---|
| C#C/C=C/N(C)PC | 67 ± 2 | -149 ± 2 | addition |
| C#CCC(N=C)PC | 84 ± 2 | -109 ± 2 | addition |
| C#CCC(NC)P=C | 139 ± 2 | -72 ± 2 | addition |